Computed reactions, easiest found (gas phase, no zero-point energy; products apart; closed-shell steps only; ±2 kJ/mol)

From C=CCC(F)B(O)O

| product | barrier (kJ/mol) | reaction energy (kJ/mol) | kind |
|---|---|---|---|
| C=C/C=C/B(O)O.F | 236 | 35 | loss of hydrogen fluoride |
| C[C@H]1C[C@@H](F)B(O)O1 | 251 | -22 |  |
| C[C@H]1C[C@H](F)B(O)O1 | 267 | -24 |  |
| OB(O)C[C@H]1C[C@@H]1F | 317 | 39 |  |
| OB1OCCCC1F | 319 | -24 |  |
| C=CCCF.O=BO | 322 | 108 |  |

---

From NCN=C=CF

| product | barrier (kJ/mol) | reaction energy (kJ/mol) | kind |
|---|---|---|---|
| C=N.N#CCF | 109 | -34 |  |
| F/C=C1\[N-]C[NH2+]1 | 189 | 170 | ring closure (ring of 4) |
| C=N.N=C=CF | 291 | 93 |  |